Easiest reactions found, calculated (electronic energies, gas phase; relative to the pair in contact; products in contact; ±3 kJ/mol)

reactant: CC(=O)CCC(=O)F.C[S-]
product: CSC([O-])(F)CCC(C)=O
barrier: 24 kJ/mol
reaction energy: -3 kJ/mol

reactant: CC(=O)CCC(=O)F.C[S-]
product: CC(=O)C/C=C(\[O-])F.CS
barrier: 55 kJ/mol
reaction energy: 46 kJ/mol

reactant: CC(=O)CCC(=O)F.C[S-]
product: C/C([O-])=C/CC(=O)F.CS
barrier: 56 kJ/mol
reaction energy: 52 kJ/mol

reactant: CC(=O)CCC(=O)F.C[S-]
product: C=C([O-])CCC(=O)F.CS
barrier: 65 kJ/mol
reaction energy: 61 kJ/mol

reactant: CC(=O)CCC(=O)F.C[S-]
product: CSCCC(C)=O.[C-]#[O+].[F-]
barrier: 225 kJ/mol
reaction energy: 54 kJ/mol